Calculated reaction energies (gas phase, electronic energies; reactants and products apart; closed-shell steps only; machine-learned potential, ±0.6 kcal/mol)

From C=C[C@H]1C=C(C)[C@H](F)C1

| product | reaction energy (kcal/mol) |
|---|---|
| C=CC1C=CC(C)=C1.F | +11.4 |
| C=CC1=CC(C)=CC1.F | +4.6 |
| CC1=C(F)C[C@H]2[C@@H](C)[C@@H]12 | +5.7 |
| C#C.C[C@H]1C=CC[C@H]1F | +41.8 |

* * *

From C/C=C(\Cl)NN.OC1(Br)CC1

| product | reaction energy (kcal/mol) |
|---|---|
| C[C@H](OC1(Br)CC1)[C@H](Cl)NN | -17.8 |

* * *

From O=C(F)N1C2NCN21

| product | reaction energy (kcal/mol) |
|---|---|
| [O-]/C(F)=N\[N+]1=CNC1 | -11.4 |
| O=C(F)N1C=[NH+]C[N-]1 | -8.1 |
| O/C(F)=N\C1N=CN1 | -34.7 |
| O=C(F)N=C1NCN1 | -58.4 |
| C=N.O=C(F)N1C=N1 | +26.2 |
| O=C(F)NCN1C=N1 | -7.8 |

* * *

From OCC(S)CC1=COC1

| product | reaction energy (kcal/mol) |
|---|---|
| C=C(C=O)CC(S)CO | -26.1 |
| C#CCC(S)CO.C=O | +17.8 |

* * *

From CC[C@]1(OC)CC[C@@H]1Br

| product | reaction energy (kcal/mol) |
|---|---|
| C/C=C1\CCC1Br.CO | +20.9 |
| C=C.CC/C(=C\Br)OC | +25.3 |
| C/C=C(\CCCBr)OC | -4.2 |
| CCC(=O)CCC(C)Br | -28.9 |

* * *

From CC[C@H](C)C[C@@](N)(O)OC

| product | reaction energy (kcal/mol) |
|---|---|
| CCC(C)CC(N)=O.CO | -3.7 |
| CCC(C)CC(=N)OC.O | +3.6 |
| CCC(C)CC(=N)O.CO | +7.4 |
| CCC(C)/C=C(/N)OC.O | +18.2 |